Calculated barriers (electronic energies, gas phase; from a machine-learned potential, ±0.02 eV)

C/C=N\C(=C\Cl)ON

| product | barrier (eV) | kind |
|---|---|---|
| CC1[N-]/C(=C/Cl)O[NH2+]1 | 1.05 | ring closure (ring of 5) |
| C=C/N=C(\CCl)ON | 1.43 | [1,5] hydrogen shift |
| CCN=C=CCl.N=O | 2.64 |  |


CC/N=C(\C)NC#N

| product | barrier (eV) | kind |
|---|---|---|
| CCN/C(C)=N/C#N | 1.59 | [1,3] hydrogen shift |